Easiest reactions found, calculated (electronic energies, gas phase; products apart; closed-shell steps only; machine-learned potential)

reaction, barrier, reaction energy (kcal/mol)
C=NC1=C=CC(C)NO1>>C#CC(=O)N=C.CC=N  13.3 ± 0.6  -34.3 ± 0.7
NC1COC(=C=O)S1>>N=CCOC(=S)C=O  34.3 ± 0.6  -9.5 ± 0.6
NC1COC(=C=O)S1>>N=CCOC(S)=C=O  35.7 ± 0.6  11.6 ± 0.6
C/N=C1\C(=C=O)[C@@H](C)[C@@H]1F>>C=NC1=C(C=O)[C@@H](C)[C@@H]1F  32.7 ± 0.7  2.1 ± 0.7
C=C=C(C(=O)N=O)C(C)NS>>C.C=C=C(/C=N\S)C(=O)N=O  106.2 ± 2.2  14.9 ± 2.1